[1,4] hydrogen shift: 12 computed examples (gas phase, no zero-point energy; closed-shell steps only; machine-learned potential)

reaction energy, barrier in kcal/mol
C=C1NNCC1O | CC1=[NH+][N-]CC1O | 10.3 ± 0.5 | 77.7 ± 0.5
N#CN(S)C(N)SCN | N=C=[N+]([S-])C(N)SCN | 22.1 ± 0.6 | 64.8 ± 0.7
CO/C(=C/F)C(N)N | C=[O+][C-](CF)C(N)N | 43.3 ± 0.6 | 58.9 ± 0.6
S=NC1NO1 | [SH+]=NC1[N-]O1 | 21.7 ± 2.1 | 33.5 ± 2.0
C=C(F)N1[SiH2]/C1=C\CC | CC/C=C1\[SiH-]\[N+]1=C(/C)F | 5.1 ± 0.6 | 51.1 ± 0.7
CC1([SiH3])C=NC1 | CC1([SiH2-])C=[NH+]C1 | 31.4 ± 0.5 | 58.4 ± 0.5
OC=C=NC1=CNCC1 | O/C=C\[N-]C1=CC[NH+]=C1 | 5.1 ± 2.2 | 65.9 ± 2.1
CSC(=C=CF)C(C)N | C=[S+][C-](/C=C\F)C(C)N | 17.3 ± 0.6 | 41.2 ± 0.6
NC(=O)C(=C=C=S)C(P)Cl | N=C([O-])/C(=C/C#[S+])C(P)Cl | 37.8 ± 0.7 | 46.4 ± 0.7
CC1([SiH3])CN=CNC1 | CC1([SiH2-])CNC=[NH+]C1 | 43.4 ± 0.6 | 53.1 ± 0.6
CC1CCC/C1=N\S | CC1CCC=C1N=[SH2] | 44.2 ± 0.6 | 60.3 ± 0.6
C=N/C(C=O)=N\CC | C=[NH+]C(=C\[O-])/N=C\C | 12.0 ± 0.6 | 46.3 ± 0.6